Calculated relative energies of isomers, kcal/mol (gas phase, no zero-point energy; best shapes found; machine-learned potential, ±0.6 kcal/mol)

isomer,energy
CO[SiH2]C(N)=O,0
CO[SiH2]C(=N)O,10
COC(=[NH2+])[SiH2][O-],33
CO/[SiH]=C(\N)O,40

isomer,energy
C/C=N/O[Si](C)(O)OC,0
CO[Si](C)(O)/C(C)=N\O,24
CO[Si@](C)(O)[C@H](C)N=O,41

isomer,energy
O[C@H]1P[C@H](F)N=C1Cl,0
ON1C(Cl)=CPC1F,34
O/N=C(\Cl)[C@H]1P[C@@H]1F,39
[O-][NH+]1C(Cl)=CPC1F,61

isomer,energy
NCC[SiH](O)O,0
NCCO[SiH2]O,16
[NH3+]C[CH-]O[SiH2]O,82

isomer,energy
CCC(C)C/C(C)=C(\N)NC,0
CN[C@H](N)[C@@]1(C)C[C@@H](C)[C@@H]1C,6
CC[C@H](C)C[C@H]1C[C@]1(N)NC,12
CCC(C)C/C(C)=C(\[NH-])[NH2+]C,39

isomer,energy
C[C@H]1CNC[C@@H](C)C1=O,0
CC1=C(O)C(C)CNC1,11
C/C=C\NCC(C)C=O,24
C=NCC(C)/C(O)=C/C,25
C=CCNCC(C)C=O,29
C=NCC(C)/C(O)=C\C,30
CC1=C([O-])C(C)C[NH2+]C1,47